Reactions found by calculation (gas phase, electronic energies; products apart; from a machine-learned potential, ±3 kJ/mol)

reactant: C=NC[C:2](/N=[CH:1]\[BH2-]F)=[N+:3]=[CH2:4]
product: C=NC[C:2]#[N+][CH2:1][BH2-]F.[N:3]#[CH:4]
bonds: broken C2-N3, C4-H5; formed C1-H5
barrier: 162 kJ/mol
reaction energy: +81 kJ/mol